[R]CS(=O)(=O)Cl with phosphaethene (addition): calculated barriers against R (gas phase, electronic energies; relative to separate molecules; closed-shell steps only; lowest routes found; machine-learned potential, ±0.7 kcal/mol)

R = mercapto: C=P.O=S(=O)(Cl)CS → O=S(Cl)(=CS)OCP

| R | barrier (kcal/mol) | reaction energy (kcal/mol) |
|---|---|---|
| carboxy | 46.6 | 19.9 |
| trimethylsilyl | 50.2 | 26.6 |
| mercapto | 50.6 | 29.4 |
| allyl | 53.6 | 32.1 |
| isopropyl | 55.1 | 31.6 |
| 2-furyl | 56.2 | 28.2 |
| chloromethyl | 58.8 | 30.2 |